Loss of fluoride: 7 computed examples (gas phase, electronic energies; products in contact; closed-shell steps only; machine-learned potential)

(barrier, reaction energy; kcal/mol)
C=C([O-])CF → O=C1CC1.[F-]: 50.7 ± 0.3, 21.5 ± 0.3
C=C([O-])COC(F)(F)F → C=C1COC(F)(F)O1.[F-]: 59.8 ± 0.7, 29.4 ± 0.6
C=C([O-])CCF → C=C1CCO1.[F-]: 30.2 ± 0.4, 24.0 ± 0.4
C/C([O-])=C/OC(F)(F)F → CC1=COC(F)(F)O1.[F-]: 47.0 ± 0.6, 29.4 ± 0.6
C=C([O-])CC(F)F → C=C1CC(F)O1.[F-]: 77.1 ± 0.5, 26.5 ± 0.5
[O-]/C(=C/c1cccs1)COC(F)(F)F → FC1(F)OC/C(=C\c2cccs2)O1.[F-]: 65.0 ± 1.0, 36.0 ± 1.0
C=C([O-])CCF → C=CC(=C)O.[F-]: 46.0 ± 0.4, 14.1 ± 0.4